Loss of hydrogen fluoride, calculated barrier and reaction energy (electronic energies, gas phase; products apart, ions in contact; closed-shell steps only; from a machine-learned potential, ±3 kJ/mol)

barrier, reaction energy in kJ/mol
CCN(CC)[C@@H](C)[C@H](C)F → C=CC(C)N(CC)CC.F: 245, 68
CC#CCC(=O)/C=C(\[O-])CC(F)(F)F → CC#C/C=C(/[O-])C1C(=O)CC1(F)F.F: 370, 90
N[C@@]12C[C@@H]1C(Br)=C(F)C[C@@H]2Br → F.N[C@@]12C[C@@H]1C(Br)=C=C[C@@H]2Br: 402, 221
C=C(CCF)C(Br)=C=O → C=CC(=C)C(Br)=C=O.F: 263, 47
C[C@@H]1C[C@]1(F)CCl → CC1=C(CCl)C1.F: 329, 141
CC(=O)N1OCSCC1F → CC(=O)N1C=CSCO1.F: 228, 51